Calculated reactions (gas phase, electronic energies; ±0.5 kcal/mol)

reaction, barrier (kcal/mol)
CC(=O)CP(=O)(O)O -> C=C(O)CP(=O)(O)O | 42.2
CC(=O)CP(=O)(O)O -> C/C(O)=C/P(=O)(O)O | 48.4
CC(=O)CP(=O)(O)O -> C=P(O)(O)OC(C)=O | 55.4
O=P(O)(O)CS -> OP1(O)(O)CS1 | 24.2
O=P(O)(O)CS -> O=P([O-])([OH2+])CS | 45.1
O=P(O)(O)CS -> OP(O)(O)=CS | 61.2
O=P(O)(O)CS -> O.O=P1(O)CS1 | 62.4
O=P(O)(O)CS -> CS.O=P(=O)O | 69.5
O=P(O)(O)CS -> OP1(O)(S)CO1 | 80.5
C[Si](C)(C)CP(=O)(O)O -> C=P(O)(O)O[Si](C)(C)C | 35.5
C[Si](C)(C)CP(=O)(O)O -> C[Si](C)(C)C=P(O)(O)O | 62.0
C[Si](C)(C)CP(=O)(O)O -> C[Si](C)(C)C.O=P(=O)O | 62.6